Calculated reaction path (electronic energies, gas phase; machine-learned potential, ±0.6 kcal/mol)

FC(Cl)=C=C1OCCO1 → FC#CC1(Cl)OCCO1 ([1,3] shift of a group)

Reactant (Å):
F 2.51 3.16 -0.40
C 1.86 2.30 0.39
Cl 2.21 2.64 2.04
C 1.10 1.35 -0.05
C 0.28 0.32 -0.05
O -1.06 0.42 -0.04
C -1.64 -0.87 -0.23
C -0.44 -1.81 -0.30
O 0.69 -0.96 -0.12
H -2.22 -0.86 -1.15
H -2.29 -1.08 0.61
H -0.35 -2.32 -1.26
H -0.44 -2.55 0.50

Transition state (Å), 38.3 kcal/mol above it:
F 2.46 3.04 0.65
C 1.78 2.22 0.01
Cl 0.62 0.62 2.03
C 1.21 1.56 -0.85
C 0.36 0.46 -0.63
O -0.92 0.60 -0.58
C -1.46 -0.66 -0.09
C -0.26 -1.60 -0.15
O 0.80 -0.75 -0.66
H -2.29 -0.92 -0.74
H -1.78 -0.47 0.93
H -0.37 -2.43 -0.84
H 0.06 -1.91 0.84

Product (Å), at 14.1 kcal/mol:
F 2.69 3.43 -0.83
C 1.95 2.46 -0.48
Cl 0.44 0.38 2.13
C 1.25 1.55 -0.14
C 0.40 0.45 0.28
O -0.90 0.62 -0.13
C -1.49 -0.68 -0.09
C -0.28 -1.63 -0.15
O 0.84 -0.75 -0.21
H -2.15 -0.76 -0.95
H -2.06 -0.80 0.83
H -0.26 -2.25 -1.04
H -0.21 -2.25 0.74

Changing bonds at start, saddle and product (Å; atoms numbered as listed): C2-Cl3 1.73, 2.83, 3.66; Cl3-C5 3.67, 2.68, 1.85


C/C(S)=C/C(C)(C)C → CC(=S)CC(C)(C)C

Reactant (Å):
C -2.86 -0.50 -0.76
C -1.51 0.13 -0.53
S -1.40 1.84 -0.97
C -0.48 -0.57 -0.04
C 0.94 -0.12 0.27
C 1.64 0.41 -0.99
C 0.94 0.96 1.36
C 1.72 -1.33 0.78
H -2.83 -1.56 -0.49
H -3.16 -0.41 -1.80
H -3.62 -0.02 -0.15
H -2.72 2.01 -1.16
H -0.69 -1.62 0.15
H 2.66 0.70 -0.75
H 1.14 1.28 -1.40
H 1.67 -0.36 -1.76
H 1.96 1.26 1.59
H 0.48 0.57 2.27
H 0.38 1.84 1.05
H 1.76 -2.11 0.02
H 1.25 -1.74 1.68
H 2.74 -1.04 1.03

Transition state (Å), 51.1 kcal/mol above it:
C -2.55 -0.20 -1.66
C -1.50 -0.59 -0.64
S -1.98 -1.80 0.53
C -0.34 0.23 -0.59
C 0.78 0.22 0.42
C 0.22 0.61 1.79
C 1.83 1.24 -0.02
C 1.44 -1.17 0.50
H -2.11 0.34 -2.51
H -3.07 -1.08 -2.02
H -3.27 0.45 -1.17
H -0.74 -1.38 -1.06
H -0.22 0.89 -1.45
H -0.20 1.62 1.76
H 1.02 0.60 2.52
H -0.56 -0.08 2.11
H 1.40 2.24 -0.09
H 2.25 0.97 -0.99
H 2.64 1.27 0.71
H 1.86 -1.45 -0.46
H 0.72 -1.93 0.82
H 2.25 -1.13 1.23

Product (Å), at -2.1 kcal/mol:
C -2.54 -0.27 -1.74
C -1.61 -0.63 -0.62
S -2.03 -1.75 0.48
C -0.32 0.16 -0.66
C 0.74 0.11 0.44
C 0.17 0.60 1.77
C 1.85 1.07 0.01
C 1.34 -1.28 0.60
H -2.00 -0.26 -2.69
H -3.37 -0.95 -1.80
H -2.91 0.75 -1.59
H 0.16 -0.12 -1.61
H -0.62 1.21 -0.81
H -0.22 1.62 1.67
H 0.96 0.62 2.53
H -0.63 -0.04 2.13
H 1.47 2.08 -0.13
H 2.30 0.74 -0.93
H 2.64 1.10 0.76
H 1.68 -1.67 -0.37
H 0.62 -1.99 1.02
H 2.21 -1.24 1.26

Bond lengths, start to saddle to product (Å; atoms in order): S3-H12 1.34, 2.06, 3.44; C4-H12 3.59, 1.73, 1.10